Isomers by computed energy, kcal/mol (gas phase, electronic energies; best shapes found)

isomer,energy
C=C(CCF)C(=O)F,0.0
FCCC1=C(F)OC1,41.7 ± 0.6
FCCC1[CH-][O+]=C1F,86.0 ± 0.6

---

isomer,energy
C[C@@H]1CCCCC[C@H]1C=N,0.0
C=C[C@@H](C=N)[C@H](C)CCC,16.6 ± 0.7
CCC[C@@H](C)[C@@H]1C=N[C@H]1C,21.1 ± 0.7

---

isomer,energy
CN[C@@H]1N(C)CO[C@]1(C)S,0.0
C=C(S)C(NC)N(C)CO,7.4 ± 0.7
CNC(C(C)=S)N(C)CO,8.4 ± 0.7

---

isomer,energy
N=C(F)C1=CCCC1Br,0.0
N=C=C1[C@@H](F)CC[C@@H]1Br,18.9 ± 0.6
F[C@H]1CC[C@H](Br)[C@@]12C=N2,36.1 ± 0.6

---

isomer,energy
N=C(ON)/C(=C\N)C(N)=S,0.0
N=C/C(C(N)=S)=C(\N)ON,5.5 ± 0.7
N=C1SC(N)(ON)/C1=C/N,17.8 ± 0.7
N=C/C(C(=N)S)=C(\N)ON,25.9 ± 0.7

---

isomer,energy
OC1CON=CO1,0.0
OCC1OC=NO1,1.1 ± 0.5
C1O[C@@H]2NO[C@H]1O2,9.4 ± 0.5
O/C=N\O/C=C/O,14.7 ± 0.5
O/C=C/O/C=N\O,23.3 ± 0.5
OCC1O[C]NO1,32.1 ± 0.5

---

isomer,energy
C=N/C(C)=[B-]1\ON=C(C)C1=[NH2+],0.0
CC1=NCN2OB1C(N)=C2C,19.2 ± 0.8
C=C1NCN2OB1C(N)=C2C,26.8 ± 0.8
CC1=[B-]2ON(C=N1)C(C)C2=[NH2+],39.5 ± 0.8

---

isomer,energy
NC1CCN=C1Cl,0.0
CC/N=C(/Cl)C=N,18.1 ± 0.5
N=CCC/N=C/Cl,18.8 ± 0.5
Cl[C@@]12NCC[C@@H]1N2,23.1 ± 0.5
N=CCCN[C]Cl,39.7 ± 0.5

---

isomer,energy
CC(=O)CC/C(C=O)=C\O,0.0
O=C[C@@]12CC[C@@H](C[C@@H]1O)O2,8.1 ± 0.4
CC1CCC(C=O)(C=O)O1,12.6 ± 0.4
CC(O)CC=C(C=O)C=O,19.1 ± 0.4
C=CCCC(O)(C=O)C=O,23.3 ± 0.4

---

isomer,energy
CCN(C=O)[C@@](C)(N)[C@@H](C)N,0.0
C[C@@H](N)[C@](C)(N)NCCC=O,10.1 ± 0.8
C[C@@H](N)[C@](C)(N)N1CC[C@@H]1O,20.7 ± 0.8